[3,3] sigmatropic shift, calculated barrier and reaction energy (gas phase, electronic energies; closed-shell steps only; from a machine-learned potential)

(barrier, reaction energy; kcal/mol)
C=C(CN/C=C/C)N(C)C | C=C(CC(C)C=N)N(C)C | 40.8 ± 0.7 | -7.4 ± 0.7
C=CC(=C)C(=C)OC=O | C=C=C(C=C)COC=O | 53.2 ± 0.4 | 11.1 ± 0.4
C=NC/C(=N/C)C(=C)Cl | C=NCCC(Cl)=C=NC | 33.5 ± 0.6 | 7.2 ± 0.6
C=C1[C@@H](C)C(=O)C[C@H]1N | C=C1OC/C(=C\N)C1C | 61.2 ± 0.6 | 16.6 ± 0.6
N=C1CO/C(=C/S)C(S)C1 | C=C1C[C@@H](S)C(=O)[C@H](S)N1 | 47.3 ± 0.7 | -11.8 ± 0.7
C=C(CC)[C@@H](S)[C@@H](O)C(=C)S | CC/C(=C/S)CC/C(S)=C\O | 48.0 ± 0.8 | -4.5 ± 0.8
N/C=N\OCC1=CP1 | C=C1P[C@@H]1[C@H](N)N=O | 43.1 ± 0.7 | 7.0 ± 0.6
C#C[C@@H](S)[C@H]1N=CNO1 | SC=C=CC1N=CON1 | 40.5 ± 0.6 | -4.9 ± 0.6
C[C@@H]1CC(=O)O[C@]1(C)C=C=O | CC1=CC(=O)OC(=O)CC1C | 40.5 ± 0.4 | -8.8 ± 0.4
C=C[C@@](C)(N)[C@](Cl)(C=C)SC | CS/C(Cl)=C\CC/C=C(\C)N | 35.2 ± 0.8 | -9.7 ± 0.8